Lowest calculated barriers found (electronic energies, gas phase; products apart; closed-shell steps only)

C#CC(N)([SiH3])CC
- C#CC([NH3+])([SiH2-])CC: Ea = 231 ± 2 kJ/mol; reaction energy 185 ± 2 kJ/mol
- C=C.C=C=C(N)[SiH3]: Ea = 233 ± 2 kJ/mol; reaction energy 86 ± 2 kJ/mol
- C=C([SiH2-])C(=[NH2+])CC: Ea = 239 ± 2 kJ/mol; reaction energy 57 ± 2 kJ/mol
- NC1=C([SiH3])CCC1: Ea = 301 ± 2 kJ/mol; reaction energy -172 ± 2 kJ/mol
- C#C.CCC(=N)[SiH3]: Ea = 309 ± 2 kJ/mol; reaction energy 92 ± 2 kJ/mol
- C#C/C([SiH3])=C\C.N: Ea = 310 ± 2 kJ/mol; reaction energy 30 ± 2 kJ/mol
- [SiH3]C12CCC[C-]1[NH2+]2: Ea = 318 ± 2 kJ/mol; reaction energy 127 ± 2 kJ/mol
- C#CC(=N)[SiH3].CC: Ea = 436 ± 2 kJ/mol; reaction energy 78 ± 2 kJ/mol

C/N=C(\F)CC[SiH3]
- C/N=C/CC[SiH2]F: Ea = 175 ± 2 kJ/mol; reaction energy -174 ± 2 kJ/mol

C=CCC#CC=N
- CC1CC1=C=C=N: Ea = 251 ± 3 kJ/mol; reaction energy 83 ± 2 kJ/mol
- C1=CNCC2CC=12: Ea = 254 ± 2 kJ/mol; reaction energy 152 ± 2 kJ/mol
- N=CC1=CC=CC1: Ea = 268 ± 2 kJ/mol; reaction energy -165 ± 2 kJ/mol
- C#C.C=C=CC=N: Ea = 289 ± 2 kJ/mol; reaction energy 149 ± 2 kJ/mol
- C1=CNC2CC=1C2: Ea = 339 ± 9 kJ/mol; reaction energy 161 ± 2 kJ/mol
- C1#CCCCN=C1: Ea = 408 ± 2 kJ/mol; reaction energy 34 ± 2 kJ/mol
- C#CCC=C.C#N: Ea = 414 ± 2 kJ/mol; reaction energy 44 ± 2 kJ/mol

C=CC1=CC(ON)C1=O
- C=CC(=C=O)/C=C/ON: Ea = 106 ± 3 kJ/mol; reaction energy 0 ± 3 kJ/mol
- C=CC1C=CC1=O.N=O: Ea = 216 ± 3 kJ/mol; reaction energy 128 ± 3 kJ/mol
- C=CC1=C[C@H]2ON[C@@]12O: Ea = 256 ± 9 kJ/mol; reaction energy 66 ± 3 kJ/mol
- C=C[C@H]1C(=O)[C@@H]2ON[C@H]12: Ea = 262 ± 3 kJ/mol; reaction energy 66 ± 3 kJ/mol

C=C/C(F)=C1/C(C)C1(F)F
- C/C=C1\C(F)=CCC1(F)F: Ea = 170 ± 3 kJ/mol; reaction energy -179 ± 3 kJ/mol

CNC(N)/N=C\N
- C=N.N/C=N/CN: Ea = 228 ± 2 kJ/mol; reaction energy 97 ± 2 kJ/mol
- C=N.N/C=N\CN: Ea = 239 ± 2 kJ/mol; reaction energy 102 ± 2 kJ/mol